Easiest reactions found, calculated (electronic energies, gas phase; reactants and products apart; closed-shell steps only)

O=CC(=O)O.c1c[nH]cn1
- O=CC(=O)OC1CNC=N1: barrier 35.4 ± 0.7 kcal/mol, ΔE = +5.9 ± 0.7 kcal/mol
- O=C(O)[C@@H](O)[C@H]1C=NC=N1: barrier 36.4 ± 0.7 kcal/mol, ΔE = -5.3 ± 0.7 kcal/mol
- O=CC(O)(O)C1C=NC=N1: barrier 45.4 ± 0.7 kcal/mol, ΔE = +11.4 ± 0.7 kcal/mol
- O=C(O)C(=O)C1N=CCN1: barrier 50.0 ± 0.8 kcal/mol, ΔE = +1.3 ± 0.7 kcal/mol
- O=CC(O)(O)n1ccnc1: barrier 52.5 ± 0.7 kcal/mol, ΔE = -1.9 ± 0.7 kcal/mol
- O=C=C(O)OC1CN=CN1: barrier 65.1 ± 0.7 kcal/mol, ΔE = +41.5 ± 0.7 kcal/mol
CS/C(Cl)=C1/C=C(F)SC1
- C.Fc1cc(C(=S)Cl)cs1: barrier 59.1 ± 0.7 kcal/mol, ΔE = +0.8 ± 0.7 kcal/mol
- C[C@@]1(Cl)S[C@]12C=C(F)SC2: barrier 63.8 ± 2.1 kcal/mol, ΔE = 0.0 ± 0.7 kcal/mol
- C=[S+][C-](Cl)C1=CC(F)SC1: barrier 93.3 ± 0.7 kcal/mol, ΔE = +29.5 ± 0.7 kcal/mol
CC(=O)Oc1ccco1.CN
- CNC1(OC(C)=O)C=CCO1: barrier 43.2 ± 0.8 kcal/mol, ΔE = -13.5 ± 0.8 kcal/mol
- CNC1(OC(C)=O)CC=CO1: barrier 49.8 ± 0.8 kcal/mol, ΔE = -16.2 ± 0.8 kcal/mol
- CNC1CC=C(OC(C)=O)O1: barrier 57.1 ± 0.8 kcal/mol, ΔE = -10.2 ± 0.8 kcal/mol
- CNC1C=C(OC(C)=O)OC1: barrier 65.5 ± 0.8 kcal/mol, ΔE = -4.0 ± 0.8 kcal/mol
CCNC(=O)N(C)OC
- C=O.CCN/C(O)=N\C: barrier 54.0 ± 0.7 kcal/mol, ΔE = -4.9 ± 0.6 kcal/mol
- CC/N=C(/O)N(C)OC: barrier 61.3 ± 0.6 kcal/mol, ΔE = +22.5 ± 0.6 kcal/mol
- C=NC(=O)NCC.CO: barrier 67.5 ± 0.7 kcal/mol, ΔE = -13.6 ± 0.6 kcal/mol
- CC[NH+](CO)/C([O-])=N/C: barrier 98.9 ± 0.6 kcal/mol, ΔE = -14.4 ± 0.6 kcal/mol
C=CC(=C)C.O=CC(F)(F)F
- CC1=CCC(C(F)(F)F)OC1: barrier 18.7 ± 0.8 kcal/mol, ΔE = -33.6 ± 0.8 kcal/mol
- C=CC(=C)CC(O)C(F)(F)F: barrier 20.6 ± 0.8 kcal/mol, ΔE = -22.2 ± 0.8 kcal/mol
- C=C=C(C)CC(O)C(F)(F)F: barrier 31.9 ± 0.8 kcal/mol, ΔE = -10.1 ± 0.8 kcal/mol
- C/C=C(/C)CC(=O)C(F)(F)F: barrier 32.8 ± 0.8 kcal/mol, ΔE = -28.5 ± 0.8 kcal/mol
- C=CC(C)CC(=O)C(F)(F)F: barrier 36.9 ± 0.8 kcal/mol, ΔE = -26.1 ± 0.8 kcal/mol
- C=CC(=C)COCC(F)(F)F: barrier 37.6 ± 0.8 kcal/mol, ΔE = -10.7 ± 0.8 kcal/mol
- C=CC(C)(CC=O)C(F)(F)F: barrier 57.2 ± 0.8 kcal/mol, ΔE = -27.5 ± 0.8 kcal/mol
- C=C(C)C(=C)C(O)C(F)(F)F: barrier 70.2 ± 0.8 kcal/mol, ΔE = -21.1 ± 0.8 kcal/mol
CN(C)C=O.S
- CN(C)C(O)S: barrier 26.2 ± 0.4 kcal/mol, ΔE = +6.2 ± 0.4 kcal/mol
- CNC.O=CS: barrier 31.7 ± 0.4 kcal/mol, ΔE = +15.9 ± 0.4 kcal/mol
- CNC=O.CS: barrier 75.8 ± 0.4 kcal/mol, ΔE = -1.0 ± 0.4 kcal/mol